Computed reactions, easiest found (gas phase, no zero-point energy; reactants and products apart; closed-shell steps only; machine-learned potential)

reaction, barrier, reaction energy (kJ/mol)
C/C=C\C(N)=O.FC[C@@H]1[C@H]2CN12 -> C[C@@H](/C=C(/N)O)[C@@]1(CF)[C@H]2CN21 | 242 ± 4 | 16 ± 4
C/C=C\C(N)=O.FC[C@@H]1[C@H]2CN12 -> C[C@@H](/C=C(/N)O)[C@H]1[C@@H]2[C@@H](CF)N21 | 242 ± 4 | -32 ± 4
CC/C(C)=C(/N=N)N(N)N -> CC/C(C)=C(/[N-]N)[N+](=N)N | 139 ± 9 | 127 ± 9
CC/C(C)=C(/N=N)N(N)N -> CCC(C)=C(N=N)N=N.N | 237 ± 3 | -16 ± 3
CC/C(C)=C(/N=N)N(N)N -> CC/C(C)=C(/N[NH-])[N+](=N)N | 253 ± 9 | 169 ± 9
N[C@@H](O)[C@@](O)(S)C=C=O -> NC(O)C(=S)C=C=O.O | 154 ± 3 | 27 ± 3
N[C@@H](O)[C@@](O)(S)C=C=O -> N=CC(O)(S)C=C=O.O | 246 ± 3 | 70 ± 3
CP/N=C(\CN)OCN -> C=N.CPNC(=O)CN | 109 ± 3 | 7 ± 3
CP/N=C(\CN)OCN -> C=C(/N=P/C)OCN.N | 231 ± 3 | 103 ± 3
CP/N=C(\CN)OCN -> C.N/C=C(/N=P)OCN | 316 ± 3 | 135 ± 3
CC/C=C(/CC)CO -> CCCC1(CC)CO1 | 285 ± 1 | 29 ± 1
CC/C=C(/CC)CO -> CCCC(C=O)CC | 288 ± 1 | -47 ± 1
CC/C=C(/CC)CO -> C=C(/C=C/C)CC.O | 291 ± 1 | 23 ± 1
CC/C=C(/CC)CO -> C=C(/C=C\C)CC.O | 308 ± 1 | 38 ± 1
CC/C=C(/CC)CO -> CC[C@@]1(CO)C[C@@H]1C | 317 ± 8 | 19 ± 1
CC/C=C(/CC)CO -> CCC(CO)C1CC1 | 363 ± 8 | 30 ± 1
CC/C=C(/CC)CO -> C=O.CC/C=C/CC | 364 ± 1 | 78 ± 1
CSCOC(C)CCl -> C=C(C)OCSC.Cl | 265 ± 2 | 71 ± 2
CSCOC(C)CCl -> CCC(Cl)OCSC | 289 ± 2 | -15 ± 2
CSCOC(C)CCl -> C=S.COC(C)CCl | 293 ± 2 | 119 ± 2
CSCOC(C)CCl -> C/C=C/Cl.CSCO | 298 ± 2 | 70 ± 2
CSCOC(C)CCl -> C/C=C\Cl.CSCO | 301 ± 2 | 68 ± 2